Partners for N#CCC1C=CCC1: lowest calculated barriers found (gas phase, no zero-point energy; relative to separate molecules; closed-shell steps only; machine-learned potential, ±0.7 kcal/mol)

barrier and reaction energy in kcal/mol
formic acid → N#CC[C@H]1CCC[C@H]1OC=O   32.6   -15.3
hydroxylamine → N#CC[C@H]1CC[C@H](ON)C1   48.4   -17.5
methylborane → CB[C@H]1CCC[C@H]1CC#N   -7.8   -31.6
hydroxyborane → N#CC[C@H]1CC[C@@H](BO)C1   12.8   -30.8